Calculated reactions, lowest barriers found (gas phase, electronic energies; products apart; from a machine-learned potential, ±2 kJ/mol)

**C[C@H](C=O)[C@H](N)O**
1. CC(C=O)C=O.N; activation energy 168 kJ/mol, energy change 60 kJ/mol  (loss of ammonia)
2. C/C=C/O.N=CO; activation energy 172 kJ/mol, energy change 90 kJ/mol
3. C/C=C\O.N=CO; activation energy 176 kJ/mol, energy change 89 kJ/mol
4. C[C@@H]1[C@@H](O)O[C@H]1N; activation energy 227 kJ/mol, energy change 54 kJ/mol
5. CC(C=N)C=O.O; activation energy 240 kJ/mol, energy change 67 kJ/mol  (loss of water)